Calculated reactions, lowest barriers found (electronic energies, gas phase; reactants and products apart; closed-shell steps only; machine-learned potential, ±0.7 kcal/mol)

From C/C(O)=C/CP.C=CC(N)OCl
→ CC(=O)[C@H](CP)[C@@H](C)[C@@H](N)OCl: Ea = 28.5 kcal/mol; reaction energy -33.3 kcal/mol
→ C[C@](O)(/C=C/P)CC[C@@H](N)OCl: Ea = 35.4 kcal/mol; reaction energy -22.2 kcal/mol
→ C/C(=C/CP)OCCC(N)OCl: Ea = 53.4 kcal/mol; reaction energy -16.1 kcal/mol

From CC1=C(O)C(=O)CC(N)C1
→ C=C(O)/C(O)=C(/C)CC=N: Ea = 57.1 kcal/mol; reaction energy 32.2 kcal/mol
→ CC1=C(O)C(O)=CC(N)C1: Ea = 73.3 kcal/mol; reaction energy 17.1 kcal/mol
→ CC(=O)/C(O)=C(/C)CC=N: Ea = 74.7 kcal/mol; reaction energy 21.2 kcal/mol
→ C[C@]12C[C@H](CC(=O)[C@@H]1O)N2: Ea = 75.8 kcal/mol; reaction energy 20.0 kcal/mol
→ CC(C)=C(O)C(=O)CC=N: Ea = 103.7 kcal/mol; reaction energy 23.0 kcal/mol

From O=[N+]([O-])[C@@H]1[C@H]2CCC[C@H]21
→ [O-][N+]1=C[C@H]2CCC[C@H]2O1: Ea = 58.1 kcal/mol; reaction energy -3.2 kcal/mol
→ O=NO[C@@H]1[C@H]2CCC[C@H]21: Ea = 74.2 kcal/mol; reaction energy 5.6 kcal/mol

From CS[C@]12COC1=C(P)[C@H]2N
→ C=C(SC)C(N)C(P)=C=O: Ea = 17.0 kcal/mol; reaction energy -58.1 kcal/mol
→ C=S.N[C@H]1C2=C(OC2)[C@H]1P: Ea = 51.3 kcal/mol; reaction energy 38.3 kcal/mol